Lowest calculated barriers found (gas phase, electronic energies; reactants and products apart; closed-shell steps only)

{"reactant": "CCC/N=C(/C#N)C(=O)F", "reactions_kcal_mol": [{"product": "CC/C=N/C(C#N)=C(\\O)F", "barrier": 41.2, "reaction_energy": 0.6, "error": 0.7, "type": "[1,5] hydrogen shift"}, {"product": "CC/C=[NH+]/C(C#N)=C(\\[O-])F", "barrier": 51.5, "reaction_energy": -2.6, "error": 0.7, "type": "[1,2] hydrogen shift"}, {"product": "C=C.C=NC(C#N)C(=O)F", "barrier": 53.4, "reaction_energy": 27.2, "error": 0.7, "type": "loss of ethylene"}, {"product": "CC/C=N/[C@@]1(C#N)O[C@@H]1F", "barrier": 58.9, "reaction_energy": 25.4, "error": 0.7}, {"product": "CC/C=N/C(=C=O)C#N.F", "barrier": 63.1, "reaction_energy": 19.0, "error": 0.7, "type": "loss of hydrogen fluoride"}, {"product": "CC/C=N/C(=C=N)C(=O)F", "barrier": 91.1, "reaction_energy": 9.6, "error": 0.7, "type": "[1,5] hydrogen shift"}]}
{"reactant": "C/C=C/C1(C)NO1", "reactions_kcal_mol": [{"product": "CC[C@@H]1N2O[C@]12C", "barrier": 60.5, "reaction_energy": 19.1, "error": 0.5}, {"product": "C=C(/C=C/C)NO", "barrier": 65.0, "reaction_energy": -4.6, "error": 0.5}, {"product": "C=C/C=C(\\C)NO", "barrier": 80.8, "reaction_energy": -4.8, "error": 0.6}]}
{"reactant": "C/N=C(\\C)C(C)(C=N)CF", "reactions_kcal_mol": [{"product": "C#N.CN/C(C)=C(/C)CF", "barrier": 32.1, "reaction_energy": 14.6, "error": 0.7, "type": "loss of hydrogen cyanide"}, {"product": "C=C1N(C)[C@@H](N)[C@]1(C)CF", "barrier": 69.7, "reaction_energy": 6.1, "error": 2.1}]}
{"reactant": "CCS[C@@](C)(C=O)[C@@H](C)F", "reactions_kcal_mol": [{"product": "C/C(=C\\O)C(C)F.CC=S", "barrier": 45.8, "reaction_energy": 28.3, "error": 0.7}, {"product": "C=CC(C)(C=O)SCC.F", "barrier": 61.8, "reaction_energy": 15.4, "error": 0.7, "type": "loss of hydrogen fluoride"}, {"product": "C=O.CCS/C(C)=C(\\C)F", "barrier": 75.0, "reaction_energy": 27.7, "error": 0.7, "type": "loss of formaldehyde"}, {"product": "C=C(SCC)C(C)F.C=O", "barrier": 78.5, "reaction_energy": 31.5, "error": 0.7, "type": "loss of formaldehyde"}]}
{"reactant": "CCCOC(CC)CC=O", "reactions_kcal_mol": [{"product": "CC/C=C/C=O.CCCO", "barrier": 54.6, "reaction_energy": 13.4, "error": 0.4}, {"product": "C/C=C\\CC=O.CCCO", "barrier": 70.7, "reaction_energy": 18.2, "error": 0.4}, {"product": "C/C=C/CC=O.CCCO", "barrier": 70.7, "reaction_energy": 17.1, "error": 0.4}, {"product": "CCCOC(/C=C/O)CC", "barrier": 70.9, "reaction_energy": 8.5, "error": 0.4, "type": "[1,3] hydrogen shift"}, {"product": "CCCOC(C=O)CCC", "barrier": 103.3, "reaction_energy": 1.6, "error": 2.0}, {"product": "CCC(CC=O)OC(C)C", "barrier": 135.4, "reaction_energy": -2.5, "error": 0.5}]}
{"reactant": "CN.S=C=S", "reactions_kcal_mol": [{"product": "C[NH2+]C(=S)[S-]", "barrier": 13.6, "reaction_energy": 10.1, "error": 0.4, "type": "addition"}, {"product": "C=N.S=CS", "barrier": 43.8, "reaction_energy": 28.6, "error": 0.4}, {"product": "NCC(=S)S", "barrier": 74.4, "reaction_energy": 2.0, "error": 2.0, "type": "addition"}, {"product": "CC(=S)SN", "barrier": 94.1, "reaction_energy": 0.4, "error": 0.4}]}
{"reactant": "C[C@@H]1O[C@H]2C[C@@H]1[C@H](N)O2", "reactions_kcal_mol": [{"product": "C[C@@H]1O[C@H](O)C[C@@H]1C=N", "barrier": 49.8, "reaction_energy": 1.4, "error": 0.7}, {"product": "C=C[C@@H]1C[C@H](O)O[C@H]1N", "barrier": 66.5, "reaction_energy": 7.0, "error": 0.7}, {"product": "C[C@@H]1OC=C[C@@H]1[C@H](N)O", "barrier": 68.6, "reaction_energy": 7.7, "error": 0.7}, {"product": "C[C@@H]1O[C]C[C@@H]1[C@H](N)O", "barrier": 71.1, "reaction_energy": 48.5, "error": 0.6}]}
{"reactant": "N#CCC(=O)C(=O)O", "reactions_kcal_mol": [{"product": "N#CCC1(O)OC1=O", "barrier": 38.7, "reaction_energy": 28.5, "error": 0.6}, {"product": "N#CC[C]O.O=C=O", "barrier": 40.4, "reaction_energy": 41.6, "error": 0.6, "type": "loss of carbon dioxide"}, {"product": "N=C1CC(=O)C(=O)O1", "barrier": 55.2, "reaction_energy": 2.7, "error": 0.6}, {"product": "N#C/C=C(/O)C(=O)O", "barrier": 68.1, "reaction_energy": -0.5, "error": 0.6, "type": "[1,3] hydrogen shift"}, {"product": "C=C=NC(=O)C(=O)O", "barrier": 69.1, "reaction_energy": 24.3, "error": 0.6, "type": "[1,3] shift of a group"}, {"product": "N#CCC=O.O=C=O", "barrier": 76.7, "reaction_energy": -7.6, "error": 0.6, "type": "loss of carbon dioxide"}, {"product": "N=C=CC(=O)C(=O)O", "barrier": 84.0, "reaction_energy": 17.1, "error": 0.6}]}
{"reactant": "CC[C@@H]1N2O[C@@]1(C)[C@]2(C)O", "reactions_kcal_mol": [{"product": "CC/C=N/C(C)(O)C(C)=O", "barrier": 22.2, "reaction_energy": -79.7, "error": 2.2}, {"product": "CC[C@H]1[C@@H](C)ON1C(C)=O", "barrier": 70.6, "reaction_energy": -40.3, "error": 0.7}]}
{"reactant": "O=C=C(Cl)C1(S)CCS1", "reactions_kcal_mol": [{"product": "O=C=C(Cl)C(=S)CCS", "barrier": 35.0, "reaction_energy": -8.4, "error": 0.6}, {"product": "O=C/C(Cl)=C(/S)CC=S", "barrier": 38.4, "reaction_energy": -8.5, "error": 0.8}, {"product": "O=C1S[C@@]2(CCS2)[C@@H]1Cl", "barrier": 39.1, "reaction_energy": -21.9, "error": 0.7}, {"product": "[O+]#C[C@@H](Cl)[C@]1([S-])CCS1", "barrier": 48.2, "reaction_energy": 37.0, "error": 2.2, "type": "[1,3] hydrogen shift"}, {"product": "O=C1CCSC(S)=C1Cl", "barrier": 58.6, "reaction_energy": -33.8, "error": 0.6, "type": "[1,3] shift of a group"}, {"product": "CCSC(=S)C(Cl)=C=O", "barrier": 73.9, "reaction_energy": -14.6, "error": 0.6}]}
{"reactant": "C[C@@H]1C[C@@]12NS2", "reactions_kcal_mol": [{"product": "CC1C/C1=[NH+]/[S-]", "barrier": 31.1, "reaction_energy": 4.0, "error": 0.5, "type": "ring opening"}, {"product": "CC1C/C1=[NH+]\\[S-]", "barrier": 32.8, "reaction_energy": 4.5, "error": 0.4, "type": "ring opening"}, {"product": "CC(C)C1=NS1", "barrier": 78.6, "reaction_energy": -16.9, "error": 0.4}]}
{"reactant": "C/C(=C/N)C(C)(N)ON", "reactions_kcal_mol": [{"product": "C/C(N)=C(\\C)C=N.NO", "barrier": 32.8, "reaction_energy": 10.8, "error": 0.7}, {"product": "C/C(C=N)=C(\\C)ON.N", "barrier": 39.1, "reaction_energy": 17.6, "error": 0.7, "type": "loss of ammonia"}, {"product": "C/C(C=N)=C(/C)ON.N", "barrier": 41.0, "reaction_energy": 17.4, "error": 0.6, "type": "loss of ammonia"}, {"product": "C/C(N)=C(/C)CN.N=O", "barrier": 51.4, "reaction_energy": 34.9, "error": 2.1}, {"product": "C/C(N)=C(\\C)CN.N=O", "barrier": 55.2, "reaction_energy": 35.7, "error": 2.1}, {"product": "C.C/C(C=N)=C(/N)ON", "barrier": 65.8, "reaction_energy": 16.5, "error": 0.6, "type": "loss of methane"}, {"product": "C[C@@H](C=N)[C@](C)(N)ON", "barrier": 70.1, "reaction_energy": 0.1, "error": 0.6}, {"product": "C[C@]1(CN)NO[C@@]1(C)N", "barrier": 88.2, "reaction_energy": 4.5, "error": 0.7}]}